Calculated reactions and barriers (gas phase, no zero-point energy; reactants and products apart; closed-shell steps only)

reactant: C1SC1C[CH:1]=[CH2:2].C[BH:3]C
product: C[B:3](C)[C@@H:1](C[C@@H]1CS1)[CH3:2]
bonds: broken B3-H4; formed C1-B3, C2-H4
barrier: 3.5 ± 0.6 kcal/mol
reaction energy: -32.3 ± 0.6 kcal/mol

reactant: C=CCC1[CH2:1][S:2]1.C[BH:4][CH3:3]
product: C=CC[C@H]([C@@H:1]([CH3:3])[BH:4]C)[SH:2]
bonds: broken C1-S2, C1-H5, C3-B4; formed C1-C3, C1-B4, S2-H5
barrier: 38.7 ± 0.6 kcal/mol
reaction energy: -19.5 ± 0.6 kcal/mol

---

reactant: CC(C)[CH:2]1C[S:1]1.O[CH:4]=[O:3]
product: CC(C)[C@H:2]1C[S:1][C@@H:4](O)[O:3]1
bonds: broken S1-C2; formed S1-C4, C2-O3
barrier: 55.1 ± 2.1 kcal/mol
reaction energy: -8.0 ± 0.6 kcal/mol

---

reactant: CC[C@@:1]1(/C=[N:2]/C)CC[C@:3]1(Cl)[NH2:4]
product: CC/[C:1](=C/[NH:2]C)CC[C:3](Cl)=[NH:4]
bonds: broken C1-C3, N4-H5; formed N2-H5
barrier: 30.5 ± 0.8 kcal/mol
reaction energy: -4.2 ± 0.8 kcal/mol

reactant: CC[C@]1(/C=N/C)C[CH2:1][C@@:2]1(Cl)[NH2:3]
product: CCC(/C=N/C)(C[CH3:1])[C:2](Cl)=[NH:3]
bonds: broken C1-C2, N3-H4; formed C1-H4
barrier: 90.8 ± 0.8 kcal/mol
reaction energy: -6.0 ± 0.8 kcal/mol

---

reactant: C[C:4](=O)[O:3][CH:2]1C[S:1]1
product: C[C:4](=O)[S:1]C[CH:2]=[O:3]
bonds: broken S1-C2, O3-C4; formed S1-C4
barrier: 34.4 ± 0.5 kcal/mol
reaction energy: -5.5 ± 0.5 kcal/mol

reactant: CC([O:4][CH:3]1[CH2:1][S:2]1)=[O:5]
product: CC(=[O:4])[O:5][CH2:1][CH:3]=[S:2]
bonds: broken C1-S2, C3-O4; formed C1-O5
barrier: 37.2 ± 0.5 kcal/mol
reaction energy: 0.0 ± 0.5 kcal/mol

reactant: CC(=O)O[CH:3]1[CH2:1][S:2]1
product: CC(=O)O/[CH:3]=[CH:1]/[SH:2]
bonds: broken C1-H4, S2-C3; formed S2-H4
barrier: 52.0 ± 2.1 kcal/mol
reaction energy: 0.9 ± 0.5 kcal/mol

reactant: CC(=O)O[CH:3]1[CH2:1][S:2]1
product: CC(=O)O/[CH:3]=[CH:1]\[SH:2]
bonds: broken C1-H4, S2-C3; formed S2-H4
barrier: 52.9 ± 2.1 kcal/mol
reaction energy: -1.3 ± 0.5 kcal/mol

---

reactant: CC/C(F)=[C:1](/[NH2:2])[Cl:3]
product: CCC(F)=[C:1]=[NH:2].[ClH:3]
bonds: broken C1-Cl3, N2-H4; formed Cl3-H4
barrier: 49.3 ± 0.5 kcal/mol
reaction energy: 30.2 ± 0.5 kcal/mol

reactant: C[CH2:1]/[C:2](=C(/N)Cl)[F:3]
product: C[CH:1]=[C:2]=C(N)Cl.[FH:3]
bonds: broken C1-H4, C2-F3; formed F3-H4
barrier: 70.9 ± 0.5 kcal/mol
reaction energy: 27.1 ± 0.5 kcal/mol

---

reactant: C1SC1[C:1]#[N:2].O[BH2:3]
product: O[BH:3]/[N:2]=[CH:1]/C1CS1
bonds: broken B3-H4; formed C1-H4, N2-B3
barrier: 22.1 ± 0.5 kcal/mol
reaction energy: -34.2 ± 0.5 kcal/mol

reactant: N#C[CH:3]1[CH2:1][S:2]1.O[BH2:4]
product: N#C[CH:3]=[CH2:1].O[BH:4][SH:2]
bonds: broken C1-S2, S2-C3, B4-H5; formed S2-B4, S2-H5
barrier: 24.8 ± 0.5 kcal/mol
reaction energy: -29.1 ± 0.5 kcal/mol

reactant: N#CC1S[CH2:1]1.O[BH2:2]
product: N#C[C@H]1S[C@@H:1]1[BH:2]O.[H:3][H:4]
bonds: broken C1-H3, B2-H4; formed C1-B2, H3-H4
barrier: 45.1 ± 0.5 kcal/mol
reaction energy: -2.1 ± 0.5 kcal/mol

reactant: N#CC1[CH2:1][S:2]1.O[BH2:3]
product: N#CC([CH3:1])[S:2][BH:3]O
bonds: broken C1-S2, B3-H4; formed C1-H4, S2-B3
barrier: 50.1 ± 0.6 kcal/mol
reaction energy: -48.6 ± 0.5 kcal/mol